NC(=O)CO with 6 partners: lowest calculated barriers found (gas phase, electronic energies; relative to separate molecules; closed-shell steps only; ±0.6 kcal/mol)

barrier and reaction energy in kcal/mol
nitrone → CN1COC(N)(CO)O1   17.5   -4.4
hydrogen cyanide → N=COC(=N)CO   30.0   7.2
dimethylamine → CN(C)C(N)(O)CO   35.1   0.4
isoprene → CC1=CCOC(N)(CO)C1   39.3   -10.2
furan → N[C@@]1(CO)O[C@H]2C=C[C@@H]1O2   41.0   17.5
trimethylamine → COC(N)(CO)N(C)C   76.5   11.3